Computed reactions and their energies (gas phase, no zero-point energy; products apart; closed-shell steps only; from a machine-learned potential, ±0.6 kcal/mol)

# CCC(O)(OC)SCO[SiH2]C

| product | reaction energy (kcal/mol) | kind |
|---|---|---|
| CCC(=O)OC.C[SiH2]OCS | -3.3 |  |
| CCC(=O)SCO[SiH2]C.CO | 3.3 | loss of methanol |
| C/C=C(/OC)SCO[SiH2]C.O | 17.9 | loss of water |
| CC.COC(=O)SCO[SiH2]C | -4.5 | loss of ethane |

# FC1=C(Cl)C2C=C1O2

| product | reaction energy (kcal/mol) | kind |
|---|---|---|
| O=C1C=CC(Cl)=C1F | -118.2 | ring opening |

# CC[C@H]1C=NO[C@@](C)(O)O1

| product | reaction energy (kcal/mol) | kind |
|---|---|---|
| CC(=O)O.CC/C=C/N=O | 17.9 | retro-[4+2] cycloaddition |
| CCC(O)/C=N\OC(C)=O | -2.7 |  |
| CCC(/C=N\O)OC(C)=O | -8.4 |  |
| CCC(CN=O)OC(C)=O | 6.4 |  |
| C=C(O)OC(CC)CN=O | 33.9 |  |
| C=C1ON=CC(CC)O1.O | 27.1 | loss of water |

# NC/C=C1\CC(N)S1

| product | reaction energy (kcal/mol) | kind |
|---|---|---|
| N=CC/C(S)=C\CN | 2.2 |  |
| C/C(=C\CN)SC=N | -0.8 |  |

# Cl[C@H]1SC[C@@H]2CN21

| product | reaction energy (kcal/mol) | kind |
|---|---|---|
| ClC1CN=CSC1 | -19.9 |  |
| [CH2-][N+]1=CCSC1Cl | 27.3 | ring opening |
| CC1CSC(Cl)=N1 | -23.1 |  |
| ClC1N=CCCS1 | -13.6 |  |

# C=CC(CC)(ON)SC

| product | reaction energy (kcal/mol) | kind |
|---|---|---|
| C/C=C(/CC)SC.N=O | 23.8 |  |
| C/C=C(\CC)SC.N=O | 24.6 |  |
| C=C/C(=C/C)ON.CS | 21.3 | loss of methanethiol |
| CCC1(SC)CCNO1 | -19.4 |  |